Computed reactions, easiest found (electronic energies, gas phase; products apart; ±0.03 eV)

Reactant: CCC([SiH3])OC(F)(Cl)Cl
Product: CCC[SiH2]F.O=C(Cl)Cl
Barrier: 1.67 eV
Reaction energy: -2.34 eV

Reactant: CCC([SiH3])OC(F)(Cl)Cl
Product: CCC[SiH2]OC(F)(Cl)Cl
Barrier: 2.13 eV
Reaction energy: -1.85 eV

Reactant: CCC([SiH3])OC(F)(Cl)Cl
Product: C/C=C/[SiH3].OC(F)(Cl)Cl
Barrier: 2.22 eV
Reaction energy: 0.46 eV

Reactant: CCC([SiH3])OC(F)(Cl)Cl
Product: CCC=[SiH2].OC(F)(Cl)Cl
Barrier: 3.12 eV
Reaction energy: 1.37 eV